Isomers by computed energy, kcal/mol (electronic energies, gas phase; best shapes found; ±0.6 kcal/mol)

isomer,energy
C/C=C/SNC(N)=O,0
C/C=C/S/N=C(\N)O,13
CC(C=S)OC(=N)N,13
CC1CSNC(=N)O1,15
C/C=C/SNC(=N)O,15
CC/C=[S+]\NC(=N)[O-],51

isomer,energy
OCC1=NCCC1Cl,0
CC1N/C(=C/Cl)CO1,12
C/C=N/C(=C/Cl)CO,20
C=C/N=C(\CO)CCl,23
C=CN/C(=C/Cl)CO,23
C=CNC1(CCl)CO1,33
OC[C-]1[NH+]=CCC1Cl,34